Loss of nitrogen, calculated (gas phase, electronic energies; products apart; machine-learned potential, ±0.6 kcal/mol)

(barrier, reaction energy; kcal/mol)
C[C@@H]1C(=O)[C@H](N=N)C[C@H]1O → C[C@@H]1C(O)=CC[C@H]1O.N#N: 11, -44
N#CC(CO)N=N → N#N.N=C=CCO: 13, -33
CC/C=C/[SiH2]/N=N\SCN → CC/C=C/[SiH2]SCN.N#N: 15, -64
CC/N=N\C(=O)CC → CCC(=O)CC.N#N: 54, -59